Computed reactions and their energies (gas phase, electronic energies; relative to separate molecules; products apart, ions in contact; ±0.6 kcal/mol)

C=C(CC)/C(Cl)=C(/O)F

| product | reaction energy (kcal/mol) | kind |
|---|---|---|
| CCC1=C(Cl)C(O)(F)C1 | 0 | ring closure (ring of 4) |
| C=C(CC)C(Cl)=C=O.F | 12 | loss of hydrogen fluoride |
| CCC1=C(C(=O)F)C1.Cl | 24 | loss of hydrogen chloride |
| CC/C(C)=C(/Cl)C(=O)F | -22 | [1,5] hydrogen shift |
| CC1(/C(Cl)=C(/O)F)CC1 | 6 |  |


CC(C)(C)CC#N.CS

| product | reaction energy (kcal/mol) | kind |
|---|---|---|
| CSC(=N)CC(C)(C)C | -8 | addition |
| CC(C)(C)CC#[NH+].C[S-] | 54 | hydrogen transfer between molecules |
| CSN[C]CC(C)(C)C | 45 | addition |


C=C=C=C(Cl)/C(=C\C)CC

| product | reaction energy (kcal/mol) | kind |
|---|---|---|
| C=C=C1C(Cl)=C(CC)C1C | -5 | ring closure (ring of 4) |
| CCC1=C(Cl)C#CCC1C | 14 | ring closure (ring of 6) |